Loss of hydrogen, calculated reaction energy and barrier (gas phase, electronic energies; products apart; closed-shell steps only; ±0.02 eV)

reaction energy, barrier in eV
C/C(S)=C1/CCBN1>>CC(=S)C1=CCBN1.[H][H]  1.15  2.31
NCC1=C(O)C1>>N/C=C1/CC1=O.[H][H]  0.58  2.46
CC(C)(O)/C(S)=C/N>>CC(C)(O)C(=S)C=N.[H][H]  1.44  2.73
CC(C)[C@H](O)[C@@H](C)N>>CC(C)C(=O)C(C)N.[H][H]  0.91  3.83
N/C(=C\F)CO>>N/C(C=O)=C\F.[H][H]  0.91  4.20
C=C1CNCC1=C>>C=C1C=NCC1=C.[H][H]  0.96  4.51